Computed reactions and their energies (gas phase, no zero-point energy; relative to separate molecules; products apart, ions in contact; closed-shell steps only)

C/C=C(\C)OCC(C)(C)C

| product | reaction energy (eV) |
|---|---|
| C=CC(C)OCC(C)(C)C | 0.23 ± 0.02 |
| C/C=C(\C)OC(C)(C)CC | 0.13 ± 0.02 |

C/C=N/C(F)=S.N=C/C=C(\S)Cl

| product | reaction energy (eV) |
|---|---|
| C[C@@H]1N=C(F)S[C@@H](/C=C(\S)Cl)N1 | -1.08 ± 0.04 |
| CC(/N=C(/F)S)C(=N)/C=C(\S)Cl | -0.96 ± 0.04 |
| CC/N=C(\F)SN/C=C/C(=S)Cl | -0.55 ± 0.04 |
| C[C@@H]1N=C(F)S[C@@H](C=N)[C@]1(S)Cl | -1.31 ± 0.04 |

C=C(O)C(=C)C1CN1

| product | reaction energy (eV) |
|---|---|
| C=[NH+][CH-]C(=C)C(=C)O | 0.70 ± 0.02 |
| OC1=C(C2CN2)CC1 | 0.14 ± 0.02 |
| C[C@@]1([C@H]2CN2)CC1=O | 0.55 ± 0.02 |
| C=C(O)/C(C)=C/C=N | -0.90 ± 0.03 |
| C=C(C(C)=O)C1CN1 | -0.53 ± 0.02 |
| C=C(O)C(=C)/C=N/C | -0.57 ± 0.02 |
| C=C1[C@@H]2CN2[C@@]1(C)O | 0.35 ± 0.02 |

C=C1N=C=CC1CC

| product | reaction energy (eV) |
|---|---|
| C#C/N=C1/CC1CC | -0.33 ± 0.09 |
| C=C.C=C1C=CC=N1 | -1.87 ± 0.09 |

C=CSC1(O)CNS1

| product | reaction energy (eV) |
|---|---|
| C=CSC(=O)CNS | -0.85 ± 0.02 |
| C=C/[S+]=C(\O)CN[S-] | 1.06 ± 0.09 |
| CC=S.O=C1CNS1 | 0.00 ± 0.02 |
| C=CSC(O)=S.C=N | -0.17 ± 0.02 |
| C=CSC(=O)SNC | -1.04 ± 0.02 |

CC1=C(Br)CCCN1C

| product | reaction energy (eV) |
|---|---|
| Br.CC1=C=CCCN1C | 2.42 ± 0.03 |
| C=CCC(Br)/C(C)=N/C | 0.55 ± 0.03 |
| CC1=[N+](C)C[C@@H]2C[C@H]12.[Br-] | 0.41 ± 0.03 |
| C/C(Br)=C1/CCCN1C | 0.17 ± 0.03 |
| C=CN(C)C(C)C(=C)Br | 0.97 ± 0.03 |